Calculated relative energies of isomers, kcal/mol (gas phase, no zero-point energy; best shapes found)

C=CNCC(=O)[SiH](C)Cl  0
C[Si@H](Cl)[C@]1(CN)C=CO1  18 ± 1
C[Si@H](Cl)[C@]12CN[C@H]1CO2  28 ± 1
C[Si-](Cl)[C@]12CN[C@H]1C[OH+]2  84 ± 1

---

O=C1NC(SS)CS1  0
NSC1CSC(=O)S1  14 ± 1
O=C1NSC(CS)S1  17 ± 1
O=C1NSC(S)CS1  20 ± 1
OC1=NSC(S)CS1  24 ± 1
O[C@]12NS[C@H](CS1)S2  31 ± 1
O=C=NSC(S)CS  32 ± 1

---

C=NCC(Cl)ON=C  0
C=NOCC(Cl)N=C  1 ± 1
C=[N+]=C(Cl)CO[N-]C  47 ± 2

---

C=C1CN=C(C)CC1C  0
C=C1CC(C)C(=C)CN1  7 ± 1
C=C1C[C@H](C)[C@@]2(C)CN12  18 ± 1
C=C=NCC(=C)C(C)C  31 ± 1

---

C[C@@H]1[C@@H]2CO[C@@H](C2)C[C@H]1Cl  0
C[C@@H]1[C@H](CO)C=CC[C@H]1Cl  9 ± 1
C[C@@H]1[C@@H]2CO[C@@H]2CC[C@H]1Cl  20 ± 1

---

CCN(S)/C(C)=N\O  0
CCN1SC1(C)NO  10 ± 1
CC[NH+]([S-])/C(C)=N/O  11 ± 1
C=C(NO)N(S)CC  13 ± 1